[R]C=O with isoprene (addition): computed barriers against R (gas phase, no zero-point energy; relative to separate molecules; lowest routes found; machine-learned potential)

R = 2-oxopropyl: C=CC(=C)C.CC(=O)CC=O → C=CC(=C)CC(O)CC(C)=O

barrier, kcal/mol
C=CC(=C)C.O=C[SiH3] → C=CC(=C)CC(O)[SiH3]: 21.1 ± 0.6
C=CC(=C)C.O=CCl → C=CC(=C)CC(O)Cl: 27.6 ± 0.6
C=CC(=C)C.CC(=O)CC=O → C=CC(=C)CC(O)CC(C)=O: 27.6 ± 0.4
C=CC(=C)C.O=CC(F)(F)F → C=CC(=C)CC(O)C(F)(F)F: 20.6 ± 0.8
C=CC(=C)C.O=CCO → C=CC(=C)CC(O)CO: 28.3 ± 0.4
C=CC(=C)C.C=O → C=CC(=C)CCO: 26.0 ± 0.3
C=CC(=C)C.NC=O → C=CC(=C)CC(N)O: 42.9 ± 0.6
C=CC(=C)C.COC(=O)C=O → C=CC(=C)CC(O)C(=O)OC: 21.7 ± 0.4